Calculated barriers (gas phase, electronic energies; relative to separate molecules; closed-shell steps only)

From C=C(C)C(F)CCl
  C=C(C)/C=C/Cl.F   barrier 60.6 ± 0.5 kcal/mol  (loss of hydrogen fluoride)
  C=C(C)C(=C)F.Cl   barrier 64.2 ± 0.5 kcal/mol  (loss of hydrogen chloride)
  C/C(=C/CCl)CF   barrier 70.4 ± 0.5 kcal/mol  ([1,3] shift of a group)
  C=C(C)CC(F)Cl   barrier 75.3 ± 0.5 kcal/mol
  C[C@@H]1C[C@]1(F)CCl   barrier 78.4 ± 0.5 kcal/mol
  C=C(F)C(C)CCl   barrier 101.9 ± 0.5 kcal/mol

From C/N=C1/COCS[SiH2]1
  C=C(NC)[SiH2]SC=O   barrier 52.0 ± 0.6 kcal/mol
  C=N[C]COCS[SiH3]   barrier 62.4 ± 0.6 kcal/mol
  CNC1=COCS[SiH2]1   barrier 62.8 ± 0.6 kcal/mol  ([1,3] hydrogen shift)
  CNC12COC[S+]1[SiH-]2   barrier 89.0 ± 0.6 kcal/mol

From FC#CC#CC1=C[SiH2]1
  FC1=C=C=C=C2[SiH2]C12   barrier 66.3 ± 0.6 kcal/mol  (ring closure (ring of 6))

From F[C@@]12C[C@@H]1C=N2.NCC(F)[SiH3]
  NC[C@H](F)[SiH2]N1C[C@H]2C[C@]21F   barrier 37.7 ± 0.8 kcal/mol  (addition)
  NC[C@H](F)[SiH2]N1C=CC[C@H]1F   barrier 56.7 ± 0.8 kcal/mol

From C[C@@H]1N=C2CN[C@]21C
  C/C=N/C1=C(C)NC1   barrier 21.4 ± 0.6 kcal/mol  (ring opening)
  C/C=C(/C)NCC#N   barrier 39.5 ± 2.1 kcal/mol

From CC1=NCC(F)(Cl)CC1
  CC1=NC=C(F)CC1.Cl   barrier 58.6 ± 0.6 kcal/mol  (loss of hydrogen chloride)
  CC1=NCC(Cl)=CC1.F   barrier 66.9 ± 0.6 kcal/mol  (loss of hydrogen fluoride)
  C=C1CCC(F)(Cl)CN1   barrier 67.5 ± 0.6 kcal/mol  ([1,3] hydrogen shift)
  CC1=NC=C(Cl)CC1.F   barrier 67.6 ± 0.6 kcal/mol  (loss of hydrogen fluoride)
  C=N/C(C)=C\CC(F)Cl   barrier 112.2 ± 0.6 kcal/mol
  C=C(C)/N=C\C(C)(F)Cl   barrier 112.5 ± 2.1 kcal/mol